Isomers by computed energy, kJ/mol (electronic energies, gas phase; best shapes found; ±1.7 kJ/mol)

O=C1CCC(O)(CO)O1 < O=C(O)CCC(=O)CO < O=C1CCC(O)(O)C1O < O=C(O)C/C=C(/O)CO < O=C(O)CC/C(O)=C\O < OCC1=CCC(O)(O)O1 < O/C=C1\CCC(O)(O)O1 < OCC1(O)CC=C(O)O1
0, 7, 38, 74, 76, 99, 101, 110

C=C1CC(N)NC1(C)C < C=C(C)C(C)(C)/N=C/N < C=C(C)C(C)(C)NC=N
0, 14, 17

C=C(C)C(O)C(=O)CC(C)C < C=CCC(O)C(=O)CC(C)C < CC(C)CC(=O)CC/C=C/O < CC(C)CC(=O)C(O)C1CC1 < CC(C)/C=C(\O)C(O)C1CC1
0, 13, 15, 34, 87

COCC/C(O)=C(\O)C=O < COCCC(=O)C(O)C=O < COCCC(=O)[C@H]1O[C@@H]1O
0, 10, 89